Reactions found by calculation (electronic energies, gas phase; machine-learned potential, ±1.9 kJ/mol)

CCC1(C[CH2:2]C#[CH:1])C[C:3]1=[C:4]=O>>CC[C@]12C[CH:2]=C=[CH:1][C:4](=O)[C@@H:3]1C2
broken C2–H5; formed C1–C4, C3–H5
Ea = 213 kJ/mol, reaction energy -31 kJ/mol

C#CC[CH2:1][C:2]1(CC)C[C:3]1=C=[O:4]>>C#CC/[CH:1]=[C:2](\CC)C[C:3]#C[OH:4]
broken C1–H5, C2–C3; formed O4–H5
Ea = 253 kJ/mol, reaction energy 77 kJ/mol